Calculated relative energies of isomers, kcal/mol (gas phase, electronic energies; best shapes found; ±0.6 kcal/mol)

| isomer | energy |
|---|---|
| N=C=C1CO[SiH2]SC1S | 0 |
| O=CC(/C=[NH+]\[SiH2][S-])=C\S | 8 |
| N#C/C(=C\O)C(S)S[SiH3] | 17 |
| N=C=C(C=O)C(S)S[SiH3] | 35 |